Calculated reactions, lowest barriers found (electronic energies, gas phase; relative to separate molecules; closed-shell steps only; from a machine-learned potential, ±0.8 kcal/mol)

product, reaction energy, barrier (kcal/mol)

C[C@H]1O[C@@H]2CC[C@H]1[C@@H](Cl)C2
C=C[C@H]1CC[C@@H](O)C[C@@H]1Cl	7.6	66.8
C[C@@H](O)[C@H]1CC=CC[C@@H]1Cl	6.5	76.4
CC[C@H]1[C@@H](Cl)C=CO[C@@H]1C	9.6	111.1

---

CC(C)NC=S.CC/C(N)=N\F
CCC(=N)N(F)C(S)NC(C)C	8.7	23.3  (addition)

---

C=CC(F)SC.CC(Cl)/C=C/O
CS[C@H](F)[C@@H](C)[C@H](O)/C=C(/C)Cl	-25.5	37.5  (addition)
CS[C@H](F)CCO/C=C/[C@@H](C)Cl	-18.2	56.2  (addition)
CS[C@H](F)[C@@H](C)[C@](C)(Cl)/C=C/O	-25.4	81.4  (addition)